Isomers, calculated energies in kcal/mol (gas phase, no zero-point energy; best shapes found; ±0.5 kcal/mol)

NC1=NNC(O)C1  0.0
N/N=C(/N)CC=O  10.9
N=NC(N)CC=O  23.2
N=NC(N)/C=C/O  30.3
NN1NC1CC=O  52.0
C=CON/N=C\N  57.3

CC1(C)COC(=O)C1NO  0.0
CC(C)(CO)C1NOC1=O  13.1
CC(C)(CO)C(=C=O)NO  36.1

C#CC(=C)C(=O)ON  0.0
C#CC(=C)C1(O)NO1  23.3
C#CC1=C([O-])O[NH2+]C1  28.7
NOC1=C2CC2=CO1  56.2

CC(C=O)C(O)=C=CBr  0.0
CC(CO)C(=O)C#CBr  5.2
C[C@@H]1CO[C@@]1(O)C#CBr  20.9

C[C@@H]1CC[Si@H](C)C1  0.0
CC[C@H]1C[Si@H](C)C1  15.8
C=[SiH]CC(C)CC  43.7

S=C1CNP(Br)C1  0.0
C=C(CP=N)SBr  41.9
S=C1CP(NBr)C1  52.8
SC1=CP(NBr)C1  55.7
C=C(S)C/P=N/Br  61.0